[3,3] sigmatropic shift: 12 computed examples (gas phase, electronic energies; closed-shell steps only; machine-learned potential)

barrier, reaction energy in eV
- BC(=C)C(C)(S)OC=C → B/C(CCC=O)=C(\C)S: 1.10 ± 0.03, -0.88 ± 0.03
- C=C(O)/C(=C\C)CC(=O)CC → C=C(CC)OCC(O)=C=CC: 3.06 ± 0.02, 1.55 ± 0.02
- O=COCc1ccc(C(F)(F)F)cc1 → C=C1C=CC(C(F)(F)F)=CC1OC=O: 2.62 ± 0.04, 1.29 ± 0.04
- CCN1C=CC(=C=O)C1=O → CC/N=C/C1C(=O)C1=C=O: 2.72 ± 0.03, 2.51 ± 0.03
- S=C=NC1OCC1=S → N#CSSC1=COC1: 0.90 ± 0.03, 0.30 ± 0.02
- O=C1NC=CCC1=S → N=CC1CC(=C=O)S1: 2.82 ± 0.02, 1.65 ± 0.02
- C=C=CNSC(C)=O → C=C(C=N)OC(C)=S: 1.77 ± 0.02, -0.62 ± 0.02
- CC1=NC1OC#N → CC1(N=C=O)C=N1: 1.03 ± 0.02, -0.86 ± 0.02
- Nc1ccc(COC=O)cc1 → C=C1C=CC(N)=CC1OC=O: 2.18 ± 0.04, 1.25 ± 0.03
- C=CCCC(=O)[SiH](N)O → C=CCOC(=C)[SiH](N)O: 2.06 ± 0.03, 0.64 ± 0.03
- CCSC(SC(=N)Cl)C(F)=S → CCS/C=C(/F)SNC(=S)Cl: 1.55 ± 0.03, 0.45 ± 0.03
- O=C1CN(OC=S)C1=O → O=CSOC1=NCC1=O: 1.65 ± 0.09, -0.70 ± 0.03